Computed reactions and barriers (gas phase, no zero-point energy; relative to separate molecules; from a machine-learned potential)

reactant: OC1CC[CH:1]=[CH:2]1.[O+](=[O:3])[O-:4]
product: O[C@@H]1CC[C@H:1]2[C@@H:2]1[O:4]O[O:3]2
bonds: formed C1–O3, C2–O4
barrier: -0.2 ± 0.4 kcal/mol
reaction energy: -59.8 ± 0.4 kcal/mol

reactant: OC1CC[CH:1]=[CH:2]1.[O+](=[O:3])[O-:4]
product: O[C@@H]1CC[C@@H:1]2[C@H:2]1[O:3]O[O:4]2
bonds: formed C1–O4, C2–O3
barrier: 2.6 ± 0.7 kcal/mol
reaction energy: -60.2 ± 1.0 kcal/mol

reactant: OC1C=CC[CH2:1]1.[O+](=[O:2])[O-:3]
product: O[C@H]1C=CC[C@@H:1]1[O:2]O[OH:3]
bonds: broken C1–H4; formed C1–O2, H4–O3
barrier: 22.5 ± 2.1 kcal/mol
reaction energy: -47.5 ± 1.0 kcal/mol

reactant: O=C(O)C1CC[CH:1]=[CH:2]1.[O+](=[O:3])[O-:4]
product: O=C(O)[C@@H]1CC[C@H:1]2[C@@H:2]1[O:3]O[O:4]2
bonds: formed C1–O4, C2–O3
barrier: 0.6 ± 0.6 kcal/mol
reaction energy: -58.6 ± 0.7 kcal/mol

reactant: O=C(O)C1C=[CH:1]CC1.[O+](=[O:2])[O-:3]
product: O=C(O)C1C=[C:1]([O:2]O[OH:3])CC1
bonds: broken C1–H4; formed C1–O2, H4–O3
barrier: 35.8 ± 2.1 kcal/mol
reaction energy: -47.4 ± 0.7 kcal/mol

reactant: FC(F)(F)OC1CC[CH:1]=[CH:2]1.[O+](=[O:3])[O-:4]
product: FC(F)(F)O[C@@H]1CC[C@@H:1]2[C@H:2]1[O:4]O[O:3]2
bonds: formed C1–O3, C2–O4
barrier: 3.1 ± 0.9 kcal/mol
reaction energy: -58.5 ± 1.1 kcal/mol

reactant: FC(F)(F)OC1CC[CH:1]=[CH:2]1.[O+](=[O:3])[O-:4]
product: FC(F)(F)O[C@H]1CC[C@@H:1]2[C@H:2]1[O:4]O[O:3]2
bonds: formed C1–O3, C2–O4
barrier: 4.7 ± 0.9 kcal/mol
reaction energy: -56.3 ± 0.9 kcal/mol

reactant: FC(F)(F)OC1C=[CH:1]CC1.[O+](=[O:2])[O-:3]
product: FC(F)(F)OC1C=[C:1]([O:2]O[OH:3])CC1
bonds: broken C1–H4; formed C1–O2, H4–O3
barrier: 34.9 ± 2.2 kcal/mol
reaction energy: -47.7 ± 1.1 kcal/mol

reactant: CC1CC[CH:1]=[CH:2]1.c1cc[cH:4]c([OH:3])c1
product: C[C@@H]1CC[C@@H:1]([C@@H:4]2C=CC=CC2=[O:3])[CH2:2]1
bonds: broken O3–H5; formed C1–C4, C2–H5
barrier: 37.1 ± 0.5 kcal/mol
reaction energy: -4.4 ± 0.6 kcal/mol

reactant: CC1CC[CH:1]=[CH:2]1.c1ccc([OH:3])cc1
product: C[C@@H]1CC[CH2:1][C@H:2]1[O:3]c1ccccc1
bonds: broken O3–H4; formed C1–H4, C2–O3
barrier: 48.5 ± 0.5 kcal/mol
reaction energy: -15.5 ± 0.5 kcal/mol

reactant: CC1CCC=[CH:1]1.Oc1c[cH:2]cc[cH:3]1
product: C[C@@H]1CCC=[C:1]1[C@H:3]1C=C[CH2:2]C=C1O
bonds: broken C1–H4; formed C1–C3, H4–C2
barrier: 63.5 ± 0.6 kcal/mol
reaction energy: +6.8 ± 0.5 kcal/mol

reactant: FC(F)(F)OC1CC[CH:1]=[CH:2]1.c1cc[cH:4]c([OH:3])c1
product: FC(F)(F)O[C@H]1CC[CH2:1][C@@H:2]1[C@@H:4]1C=CC=CC1=[O:3]
bonds: broken O3–H5; formed C1–H5, C2–C4
barrier: 39.2 ± 1.2 kcal/mol
reaction energy: -5.2 ± 1.2 kcal/mol

reactant: FC(F)(F)O[CH:2]1C=[CH:1]CC1.Oc1ccc[cH:3][cH:4]1
product: OC1=CC=C[C@H:3]([C@H:1]2C=[C:2](OC(F)(F)F)CC2)[CH2:4]1
bonds: broken C2–H5; formed C1–C3, H5–C4
barrier: 53.8 ± 1.2 kcal/mol
reaction energy: +9.9 ± 1.2 kcal/mol

reactant: Fc1ccc(C2C[CH2:2]C=[CH:1]2)cc1.[CH2:3]=[PH:4]
product: Fc1ccc([C@@H]2C[CH:2]=C[C@H:1]2[CH2:3][PH2:4])cc1
bonds: broken C2–H5; formed C1–C3, H5–P4
barrier: 21.1 ± 1.0 kcal/mol
reaction energy: -25.4 ± 1.0 kcal/mol